Isomers, calculated energies in kcal/mol (gas phase, no zero-point energy; best shapes found)

| isomer | energy |
|---|---|
| CSCC(=O)CC(O)c1ccc(N)cc1 | 0.0 |
| CSCC(=O)CC(O)C1=CCC(=N)C=C1 | 30.3 ± 1.1 |
| CSCC(=O)[C@@H]1[C@@H](O)[C@]12C=C[C@@H](N)C=C2 | 46.5 ± 1.1 |

| isomer | energy |
|---|---|
| C[C@@H]1C[C@H](C(C)(C)O)C(=O)S1 | 0.0 |
| CC(C)(O)C1CCCSC1=O | 7.3 ± 0.8 |
| C[C@@H]1C[C@@H](C(C)(C)O)C(=S)O1 | 14.2 ± 0.8 |
| C=CCC(C(=O)S)C(C)(C)O | 25.9 ± 0.8 |
| CC(C)(O)[C@@H]1C=CC[C@@]1(O)S | 26.4 ± 0.8 |
| C=CCC(C(O)=S)C(C)(C)O | 29.7 ± 0.8 |
| C=CCO/C(S)=C\C(C)(C)O | 55.2 ± 0.8 |

| isomer | energy |
|---|---|
| ClC1CC=NN1 | 0.0 |
| ClC1C=NNC1 | 5.2 ± 0.4 |
| ClC1[C]NNC1 | 44.8 ± 0.4 |

| isomer | energy |
|---|---|
| C=C(C=O)CC/C=N/C#N | 0.0 |
| C=C(C=O)CC/C=N\C#N | 0.6 ± 0.7 |
| C=C(/C=N\C#N)CCC=O | 1.5 ± 0.7 |
| C=C1CC[C@@H]2O[C@H]1N2C#N | 13.3 ± 0.7 |
| C1=NCC2=COC(CC2)N=1 | 24.8 ± 0.7 |

| isomer | energy |
|---|---|
| BCCOC(C)CC | 0.0 |
| B[C@@H](C)O[C@H](C)CC | 3.0 ± 0.6 |
| BC(C)(CC)OCC | 4.3 ± 0.6 |
| [BH3-]C/C(CC)=[O+]\CC | 12.5 ± 0.6 |
| [BH3-]C(C)/C(C)=[O+]/CC | 13.0 ± 0.6 |

| isomer | energy |
|---|---|
| C=C=CCC(Cl)(Br)OC=O | 0.0 |
| C#C[C@@H]1C[C@](Cl)(Br)OCO1 | 10.4 ± 0.7 |
| C#CC[C@@H]1OCO[C@@]1(Cl)Br | 12.5 ± 0.7 |
| C#CC(/C=C(/Cl)Br)OCO | 27.0 ± 0.7 |

| isomer | energy |
|---|---|
| N#CCC(=O)CCO | 0.0 |
| N#C/C=C(/O)CCO | 2.6 ± 0.6 |
| N#CC/C(O)=C\CO | 12.3 ± 0.6 |
| N=C=CC(=O)CCO | 18.3 ± 0.6 |

| isomer | energy |
|---|---|
| O=C/C=C(\O)CBr | 0.0 |
| O=C1COC(Br)C1 | 1.1 ± 0.5 |
| O=CCC(=O)CBr | 3.9 ± 0.5 |
| C=COC(=O)CBr | 5.1 ± 0.5 |
| O=C(/C=C/O)CBr | 6.7 ± 0.5 |
| O=C/C=C(/O)CBr | 7.7 ± 0.5 |
| O=CC/C(O)=C\Br | 13.3 ± 0.5 |
| OC1C/C(=C\Br)O1 | 25.6 ± 0.5 |

| isomer | energy |
|---|---|
| CC(N)C=C1CCC1 | 0.0 |
| C[C@@H](N)[C@@H]1[C@@H]2CC[C@@H]21 | 9.1 ± 0.6 |
| CC([NH3+])[C-]=C1CCC1 | 69.3 ± 0.6 |

| isomer | energy |
|---|---|
| COC(=O)/C=C(\O)CC(O)SC | 0.0 |
| COC(=O)CC(=O)CC(O)SC | 1.9 ± 0.8 |
| COC(=O)/C=C(/O)CC(O)SC | 5.7 ± 0.8 |
| COC(=O)C/C(O)=C/C(O)SC | 7.0 ± 0.8 |
| CO[C@@]1(O)C/C(=C/[C@H](O)SC)O1 | 38.2 ± 0.8 |